Computed activation energies (gas phase, no zero-point energy; relative to separate molecules)

C#CSSNC.Fc1ncoc1Cl
→ CNSSC1=C[C@H]2N=C(F)[C@]1(Cl)O2: Ea = 79 ± 4 kJ/mol
→ CNSSC1=C[C@]2(Cl)O[C@H]1N=C2F: Ea = 90 ± 4 kJ/mol
→ CNSSC#C[C@H]1N=C(F)[C@H](Cl)O1: Ea = 153 ± 4 kJ/mol

CCC1=C(F)BSC1C
→ CCC1C(F)=[BH-][S+]=C1C: Ea = 208 ± 3 kJ/mol
→ C/C=C(/CC)C1(F)BS1: Ea = 253 ± 9 kJ/mol
→ CCC1=C(F)[BH2-][S+]=C1C: Ea = 309 ± 3 kJ/mol